Calculated relative energies of isomers, eV (gas phase, electronic energies; best shapes found; from a machine-learned potential, ±0.02 eV)

C=CC1(N)NOC1=O < NOc1occc1N < C=C=C(N)C(=O)ON < C#C/C(N)=C(\O)ON
0.00, 0.18, 0.39, 1.57

---

F[S+]1C=C(Br)[C-](Cl)N1 < FC1SNC(Cl)=C1Br < N=C(Cl)[C@]1(Br)S[C@@H]1F
0.00, 0.11, 0.25

---

N=NC1=CCCC1=O < N=NC1=C(O)CC=C1 < N=NC1=CCC=C1O < N=N/C=C/CC=C=O
0.00, 0.14, 0.49, 0.95

---

BO[C@H](F)C[C@H](C)C(N)=O < BO[C@H]1C[C@H](C)[C@@](N)(F)O1 < BO[C@H](O)C[C@H](C)C(=N)F < BO/C=C/[C@H](C)[C@](N)(O)F
0.00, 0.33, 0.65, 0.98